Isomers by computed energy, kcal/mol (gas phase, no zero-point energy; best shapes found; from a machine-learned potential, ±0.5 kcal/mol)

| isomer | energy |
|---|---|
| CN=C=C(C)C=N | 0.0 |
| C/N=C1/NC=C1C | 9.3 |
| C=NC1=C(C)CN1 | 10.9 |
| C/N=C1/N2CC12C | 29.4 |

| isomer | energy |
|---|---|
| C/C([O-])=C\[N+]#CC1=CC1 | 0.0 |
| C/C(O)=C1N=C\1C1=CC1 | 19.0 |
| CC(O)=C=N[C]C1=CC1 | 27.2 |
| OC1C/C1=N\[C]C1=CC1 | 44.6 |

| isomer | energy |
|---|---|
| O=[N+]1OCC1O | 0.0 |
| O=[N+](O)C1CO1 | 17.2 |
| O=[N+]([O-])C1C[OH+]1 | 25.7 |
| O=[N+]1OC1CO | 33.1 |

| isomer | energy |
|---|---|
| CN[SiH2]CC=O | 0.0 |
| C=N[SiH2]CCO | 13.5 |
| CN1OCC[SiH2]1 | 41.0 |
| C=C[SiH2]N(C)O | 50.9 |
| CN1[OH+]CC[SiH-]1 | 109.5 |